Easiest reactions found, calculated (gas phase, electronic energies; reactants and products apart; closed-shell steps only; machine-learned potential)

Reactant: CCCSC(CCN=S)SS
Product: C=C(SS)SCCC.C=NS
Barrier: 180 ± 9 kJ/mol
Reaction energy: 41 ± 9 kJ/mol

Reactant: CCCSC(CCN=S)SS
Product: CCCSC(C/C=N/S)SS
Barrier: 233 ± 9 kJ/mol
Reaction energy: -63 ± 9 kJ/mol

Reactant: CCCSC(CCN=S)SS
Product: CCCSC(=S)CCN=S.S
Barrier: 299 ± 9 kJ/mol
Reaction energy: 53 ± 9 kJ/mol

Reactant: C=NC(=O)Cl.SCN1COC1
Product: O=C(Cl)N1COCN(CS)C1
Barrier: 114 ± 3 kJ/mol
Reaction energy: -221 ± 3 kJ/mol

Reactant: C=NC(=O)Cl.SCN1COC1
Product: O/C(Cl)=N\CC(S)N1COC1
Barrier: 196 ± 3 kJ/mol
Reaction energy: -64 ± 3 kJ/mol

Reactant: C=NC(=O)Cl.SCN1COC1
Product: O/C(Cl)=N\CC1OCN1CS
Barrier: 199 ± 3 kJ/mol
Reaction energy: -83 ± 3 kJ/mol

Reactant: C/C=C(\O)C(C)(F)CO
Product: C=O.CC/C(O)=C(\C)F
Barrier: 181 ± 3 kJ/mol
Reaction energy: 97 ± 3 kJ/mol

Reactant: C/C=C(\O)C(C)(F)CO
Product: C=C(CO)/C(O)=C/C.F
Barrier: 257 ± 3 kJ/mol
Reaction energy: 69 ± 3 kJ/mol

Reactant: C/C=C(\O)C(C)(F)CO
Product: C[C@@H]1OC[C@](C)(F)[C@H]1O
Barrier: 341 ± 3 kJ/mol
Reaction energy: -21 ± 3 kJ/mol

Reactant: C/C=C(\O)C(C)(F)CO
Product: C[C@@H]1OC[C@@](C)(F)[C@H]1O
Barrier: 345 ± 3 kJ/mol
Reaction energy: -28 ± 3 kJ/mol

Reactant: C/C=C(\O)C(C)(F)CO
Product: C/C=C(\O)C(C)F.C=O
Barrier: 421 ± 3 kJ/mol
Reaction energy: 95 ± 3 kJ/mol

Reactant: C/C=C(\O)C(C)(F)CO
Product: CC(F)CO.CC=C=O
Barrier: 430 ± 3 kJ/mol
Reaction energy: 87 ± 3 kJ/mol

Reactant: C[C@@]1(Br)[C@H]2O[C@]21F
Product: C/C(Br)=C/C(=O)F
Barrier: 48 ± 2 kJ/mol
Reaction energy: -334 ± 2 kJ/mol

Reactant: C[C@@]1(Br)[C@H]2O[C@]21F
Product: C[C@@]12O[C@]1(F)[C@H]2Br
Barrier: 93 ± 2 kJ/mol
Reaction energy: -11 ± 2 kJ/mol

Reactant: C[C@@]1(Br)[C@H]2O[C@]21F
Product: C/C(Br)=C(\F)C=O
Barrier: 93 ± 2 kJ/mol
Reaction energy: -249 ± 2 kJ/mol

Reactant: C/C(O)=C(/N)Cl.C=CCC(N)N
Product: C[C@@H](CC(N)N)[C@@](C)(O)C(=N)Cl
Barrier: 146 ± 4 kJ/mol
Reaction energy: -127 ± 4 kJ/mol

Reactant: CC#CC1C[S+]1[B-](F)(F)F
Product: C=C=C=CCS.FB(F)F
Barrier: 243 ± 3 kJ/mol
Reaction energy: 79 ± 3 kJ/mol

Reactant: CC#CC1C[S+]1[B-](F)(F)F
Product: C=C(S)C#CC.FB(F)F
Barrier: 271 ± 9 kJ/mol
Reaction energy: 28 ± 3 kJ/mol

Reactant: CN/C(O)=C\O.N#C[C@@H]1S[C@H]1F
Product: CN[C@@](O)(C=O)C(=N)[C@@H]1S[C@H]1F
Barrier: 68 ± 4 kJ/mol
Reaction energy: -86 ± 4 kJ/mol

Reactant: BCC(F)C#C.C=C(O)BCC
Product: BCC(F)=C=C[BH-](CC)C(C)=[OH+]
Barrier: 65 ± 4 kJ/mol
Reaction energy: -46 ± 4 kJ/mol